Addition, calculated (electronic energies, gas phase; relative to separate molecules; closed-shell steps only; machine-learned potential)

(reaction energy; kcal/mol)
- Br.FC(F)(F)c1ccc(C2CN2)cc1 → FC(F)(F)[C@]1(Br)C=C[C@H]([C@@H]2CN2)C=C1: 17.4 ± 1.0
- C=NSCN=S.COC1=CSC1 → COC1=CSC1CNSCN=S: -23.6 ± 2.2
- CC(=O)C1CN1.P → C[C@@](O)(P)[C@H]1CN1: -9.3 ± 0.5
- B.Cc1ccc(C2CN2)cc1 → B[C@]1([C@@H]2CN2)C=C[C@@H](C)C=C1: 3.0 ± 0.8
- C#N.NCC1CN1 → N=CN1CC1CN: -8.5 ± 0.5
- C#CCC1CN1.Oc1ccccc1 → C=C(C[C@@H]1CN1)[C@@H]1C=CC=CC1=O: -17.7 ± 0.9
- C=CN(C)C.O=C(O)CC1CN1 → C[C@@H](OC(=O)C[C@H]1CN1)N(C)C: -16.7 ± 0.8
- C=P.c1ccc(OC2CN2)cc1 → P=C[C@@H]1C=CCC=C1O[C@@H]1CN1: 8.9 ± 0.8
- C=P.c1ccc(OC2CN2)cc1 → C=P[C@@H]1C=CC=C[C@H]1O[C@@H]1CN1: 10.7 ± 0.9
- CC1(N=S)CO1.NC1=CCC=N1 → CC1(N(S)NC2=CCC=N2)CO1: -6.1 ± 2.2
- C=COC.FC(F)C1CN1 → CO[C@@H](C)[C@@H]1N[C@H]1C(F)F: -25.8 ± 0.7
- COC(=O)C1CN1.c1cc[nH]c1 → CO[C@@](O)([C@H]1CN1)n1cccc1: 0.3 ± 0.8
- C=COC.CC(=O)C1CN1 → C=C(O[C@@H](C)OC)[C@@H]1CN1: -6.6 ± 0.7
- CC#CC1CN1.O=CO → C/C(=C\C1CN1)OC=O: -24.7 ± 0.6
- C1=CCC=C1.FC(F)(F)OC1CN1 → FC(F)(F)O[C@@H]1CN1[C@@H]1C=CCC1: -16.1 ± 0.9